Computed reactions, easiest found (gas phase, no zero-point energy; reactants and products apart; closed-shell steps only; machine-learned potential)

From OCC1=NC=C(O)C1Cl
  OCC1N=CC(O)=C1Cl   barrier 133 ± 3 kJ/mol, ΔE = -26 ± 3 kJ/mol  ([1,5] hydrogen shift)
  OCC1(Cl)C=C(O)C=N1   barrier 134 ± 3 kJ/mol, ΔE = -18 ± 3 kJ/mol  ([1,5] shift of a group)
  OCC1=C(Cl)C(O)C=N1   barrier 153 ± 3 kJ/mol, ΔE = 22 ± 3 kJ/mol  ([1,5] hydrogen shift)
  OCC1=CC(O)(Cl)C=N1   barrier 164 ± 3 kJ/mol, ΔE = 13 ± 3 kJ/mol  ([1,5] shift of a group)
  O/C=C1\N=C[C@H](O)[C@@H]1Cl   barrier 280 ± 3 kJ/mol, ΔE = -24 ± 3 kJ/mol  ([1,5] hydrogen shift)
  C=C1N=CC(O)(O)C1Cl   barrier 318 ± 9 kJ/mol, ΔE = -31 ± 3 kJ/mol  ([1,5] shift of a group)
  O=C1C=N[C@H](CO)[C@H]1Cl   barrier 376 ± 3 kJ/mol, ΔE = -34 ± 3 kJ/mol  ([1,5] hydrogen shift)

From C#CCOC#CN
  C=C=CC(N)=C=O   barrier 73 ± 2 kJ/mol, ΔE = -182 ± 2 kJ/mol  ([3,3] sigmatropic shift)
  C#CCO[C]C=N   barrier 301 ± 2 kJ/mol, ΔE = 56 ± 2 kJ/mol  ([1,2] hydrogen shift)

From COOCOC(C)O[SiH3]
  CC=O.COOCO[SiH3]   barrier 144 ± 3 kJ/mol, ΔE = 48 ± 3 kJ/mol  (loss of acetaldehyde)
  C=COCOOC.O[SiH3]   barrier 246 ± 3 kJ/mol, ΔE = 88 ± 3 kJ/mol

From CCC1(C)CCOCO1
  C=C(CC)CCOCO   barrier 294 ± 2 kJ/mol, ΔE = 58 ± 2 kJ/mol
  C/C=C(\C)CCOCO   barrier 298 ± 2 kJ/mol, ΔE = 61 ± 2 kJ/mol
  CC/C(C)=C\COCO   barrier 330 ± 2 kJ/mol, ΔE = 62 ± 2 kJ/mol
  C=CC(C)(CC)OCO   barrier 346 ± 2 kJ/mol, ΔE = 59 ± 2 kJ/mol
  CCC(C)CCOC=O   barrier 370 ± 9 kJ/mol, ΔE = -48 ± 2 kJ/mol
  CCC(C)(CC=O)OC   barrier 418 ± 9 kJ/mol, ΔE = 38 ± 2 kJ/mol
  CC1(OCO)CCCC1   barrier 442 ± 9 kJ/mol, ΔE = -15 ± 2 kJ/mol

From C=C1NC1(N)S.C=CN(S)C=C
  C=CN(S)CCSC1(N)NC1=C   barrier 255 ± 4 kJ/mol, ΔE = -87 ± 4 kJ/mol  (addition)

From N[C@H]1NN[C@@]12CN2C=O
  [CH2-]/[N+](C=O)=C1\NNC1N   barrier 228 ± 9 kJ/mol, ΔE = 114 ± 3 kJ/mol  (ring opening)